Easiest reactions found, calculated (gas phase, electronic energies; relative to separate molecules; products in contact; machine-learned potential, ±0.6 kcal/mol)

From CCBr.[CH2-][S+](C)C

| product | barrier (kcal/mol) | reaction energy (kcal/mol) |
|---|---|---|
| C=C.C[S+](C)C.[Br-] | 32.2 | -22.0 |
| CCC[S+](C)C.[Br-] | 43.6 | -43.3 |